Isomers, calculated energies in eV (electronic energies, gas phase; best shapes found; ±0.03 eV)

CC1(O[SiH3])CCCC=N1  0.00
CC/C=C\N=C(/C)O[SiH3]  0.39
CC1=[N+]([SiH2]O)[CH-]CCC1  0.50
C=CCC/N=C(\C)O[SiH3]  0.61
C=CCC/N=C(/C)O[SiH3]  0.81
[C-]#[N+]C(C)(CCC)O[SiH3]  0.93

CB1COCC1N  0.00
C[BH-]1COCC1=[NH2+]  0.60
CBCOCC=N  0.82
CBCO/C=C/N  0.97

CCC(ON)PCOC(=O)Br  0.00
NO[C@H]1CC[C@@](O)(Br)OCP1  0.11
NOC(CCC(=O)Br)PCO  0.17

CC1=CC=CC1(N)F  0.00
CC1(F)C=CC=C1N  0.01
CC1C=CC(F)=C1N  0.10
CC1=C(F)C=CC1N  0.24
CC1(N)C=CC=C1F  0.30
N[C@]12C[C@H]1C=C[C@@H]2F  0.54
C=C/C=C(/F)C(C)=N  0.60

CC1=CCC=C(Cl)C1Cl  0.00
C[C@@H]1C=CC=C(Cl)[C@@H]1Cl  0.06
CC1=C(Cl)C(Cl)=CCC1  0.11
C=C1CCC=C(Cl)C1Cl  0.17
C[C@]12CC=C[C@@]1(Cl)[C@@H]2Cl  0.70
C=C/C=C(Cl)\C(C)=C\Cl  0.91

COC(C)C(=O)C(Cl)Cl  0.00
COC(C)C(Cl)(Cl)C=O  0.06
CO[C@H](C)[C@]1(Cl)O[C@@H]1Cl  0.70